Calculated relative energies of isomers, kcal/mol (gas phase, no zero-point energy; best shapes found; ±0.4 kcal/mol)

CC(O)(F)OC=S < C[C@@]1(O)O[C@H]1SF < CC(O)(C=S)OF
0.0, 40.5, 90.5

---

C=C=NBN < C#CNBN < NB1C[C]N1 < C#C/N=[BH-]/[NH3+] < C=C=[NH+][BH-]=N
0.0, 8.5, 30.4, 47.6, 54.5

---

C=C(B(O)SC)C(N)=O < C=C(B(O)O)C1(N)CS1 < C=C1B(O)SCC1(N)O < C[C@@]12N[C@]1(O)CSB2O < C[C@@]12O[C@]1(N)CSB2O
0.0, 2.9, 8.1, 17.9, 18.6

---

CC[C@@H]1OC(=O)[C@H]1O < C[C@@H]1[C@@H](O)[C@]1(O)C=O < CCC(O)C(O)=C=O
0.0, 20.3, 23.5